[1,3] hydrogen shift, calculated barrier and reaction energy (gas phase, electronic energies; closed-shell steps only)

(barrier, reaction energy; kJ/mol)
O=C1[C@H](Cl)CC[C@@H]1B(O)O>>OB(O)C1=C(O)C(Cl)CC1  289 ± 3  +16 ± 3
N[C@H]1CC[C@H](C(F)(F)F)C1=O>>NC1CCC(C(F)(F)F)=C1O  328 ± 3  +29 ± 3
CN/C=C/N(C)NCCN>>CN/C=[C-]/N(C)[NH2+]CCN  279 ± 3  +271 ± 3
C=CC1(C(=O)C(C)C)CO1>>C=CC1(C(O)=C(C)C)CO1  317 ± 2  +41 ± 2
C=C=C(C)C(C)(O)C(N)=O>>C=C=C(C)C(C)(O)C(=N)O  205 ± 3  +62 ± 3
CO[C@H]1CC[C@H](NC(C)=O)C1=O>>CO[C@H]1CC[C@H](/N=C(\C)O)C1=O  206 ± 4  +55 ± 4
C=C(NC)C(N)(N)C=O>>C/N=C(/C)C(N)(N)C=O  281 ± 3  +17 ± 3
C[SiH](S)C(C)(C)CNCS>>C[SiH](S)C(C)(C)C[NH2+]C[S-]  130 ± 3  +55 ± 3
CS(=O)C1CCC(B(O)O)C1=O>>CS(=O)C1=C(O)C(B(O)O)CC1  317 ± 4  +26 ± 4